Easiest calculated reactions found for COP(=O)(OC)OC, by partner (electronic energies, gas phase; relative to the pair in contact; products in contact; machine-learned potential, ±0.8 kcal/mol)

barrier and reaction energy in kcal/mol
methoxide → COP([O-])(OC)(OC)OC   6   -5
acetaldehyde enolate → C=COP([O-])(OC)(OC)OC   8   +8
fluoride → COP([O-])(F)(OC)OC   9   -1
cyanomethanide → CCC#N.COP(=O)([O-])OC   12   -56
nitrite → CON=O.COP(=O)([O-])OC   17   -9
azide ion → CN=[N+]=[N-].COP(=O)([O-])OC   17   -14
bromide → CBr.COP(=O)([O-])OC   17   +3
chloride → CCl.COP(=O)([O-])OC   19   0
borohydride → B.C.COP(=O)([O-])OC   20   -14
nitronium → CO[P+](OC)(OC)OON=O   30   +26
acetylium → COP(=O)(OC)O/C(C)=[O+]\C   34   -18